Easiest reactions found, calculated (gas phase, no zero-point energy; reactants and products apart; closed-shell steps only; from a machine-learned potential)

CO[C@]12C[C@H](CCO1)SS2
* COCCC1CC(=O)SS1, activation energy 295 ± 3 kJ/mol, reaction energy -16 ± 3 kJ/mol
* CO[C-]1CC2CCO[S+]1S2, activation energy 311 ± 3 kJ/mol, reaction energy 244 ± 3 kJ/mol  ([1,2] shift of a group)
* COC1=CC(CCO)SS1, activation energy 329 ± 3 kJ/mol, reaction energy 76 ± 3 kJ/mol
* COC(=S)CC1CCOS1, activation energy 340 ± 9 kJ/mol, reaction energy 85 ± 3 kJ/mol
* C=C[C@H]1C[C@](O)(OC)SS1, activation energy 359 ± 3 kJ/mol, reaction energy 46 ± 3 kJ/mol
* C=O.S[C@]12C[C@H](CCO1)S2, activation energy 370 ± 3 kJ/mol, reaction energy 164 ± 3 kJ/mol  (loss of formaldehyde)
* C[OH+][C@]12[CH-][C@H](CCO1)SS2, activation energy 377 ± 3 kJ/mol, reaction energy 368 ± 3 kJ/mol  ([1,3] hydrogen shift)

C=CC(Cl)=C=C=C=O
* O=C=C=C1CC=C1Cl, activation energy 127 ± 3 kJ/mol, reaction energy -9 ± 2 kJ/mol  (ring closure (ring of 4))
* O=C1C#CC(Cl)=CC1, activation energy 141 ± 2 kJ/mol, reaction energy 31 ± 2 kJ/mol  (ring closure (ring of 6))
* ClC1=CCOC2=C=C21, activation energy 274 ± 2 kJ/mol, reaction energy 205 ± 2 kJ/mol
* C#C.O=C=CC#CCl, activation energy 312 ± 2 kJ/mol, reaction energy 175 ± 2 kJ/mol  (loss of acetylene)

N=C(Cl)CCl.O=NCCCO
* OCCCN(O)N/C(Cl)=C\Cl, activation energy 184 ± 3 kJ/mol, reaction energy 0 ± 3 kJ/mol  (addition)